Calculated reaction energies (gas phase, no zero-point energy; relative to separate molecules; products apart, ions in contact; closed-shell steps only; machine-learned potential, ±3 kJ/mol)

{"reactant": "CS(=O)CCC(=O)O", "reactions_kj_mol": [{"product": "C[S+](O)CCC(=O)[O-]", "reaction_energy": 96, "type": "[1,6] hydrogen shift"}, {"product": "CS(=O)CC=C(O)O", "reaction_energy": 66}, {"product": "[CH2-][S+]1CCC(O)(O)O1", "reaction_energy": 132}, {"product": "[CH2-][S+](O)CCC(=O)O", "reaction_energy": 120, "type": "[1,3] hydrogen shift"}, {"product": "C[S+](O)[CH-]CC(=O)O", "reaction_energy": 110, "type": "[1,3] hydrogen shift"}, {"product": "C[S+]1[CH-]CC(O)(O)O1", "reaction_energy": 193}]}


{"reactant": "C[C@H]1C[C@@]1(C)N(O)C=O", "reactions_kj_mol": [{"product": "C/C(CC(C)O)=N/C=O", "reaction_energy": -168}, {"product": "CC1=NCC1C.O.[C-]#[O+]", "reaction_energy": -49}, {"product": "C=C1CC1C.O/C=N\\O", "reaction_energy": 161}, {"product": "C=CC.CC#N.O.[C-]#[O+]", "reaction_energy": -57}]}


{"reactant": "CCC(CC)SN=C=O", "reactions_kj_mol": [{"product": "CCC(=S)CC.N#CO", "reaction_energy": 120}, {"product": "CCC1C(C)[S+]1/N=C/[O-]", "reaction_energy": 152}, {"product": "C/C=C/CC.O=C=NS", "reaction_energy": 110}, {"product": "CC/C=[S+]/CC.N#C[O-]", "reaction_energy": 139}]}


{"reactant": "CCOPO.ClC1N=CCO1", "reactions_kj_mol": [{"product": "CCOP(O)N1CCOC1Cl", "reaction_energy": -149, "type": "addition"}, {"product": "CCOP(O)[C@H]1CO[C@H](Cl)N1", "reaction_energy": -110, "type": "addition"}, {"product": "OPOCC[C@H]1CO[C@H](Cl)N1", "reaction_energy": -85, "type": "addition"}]}